Calculated reactions, lowest barriers found (gas phase, electronic energies; products apart; closed-shell steps only)

# CCC(F)C(C)(C)C
- C/C=C\C(C)(C)C.F: barrier 259 ± 2 kJ/mol; energy change +77 ± 2 kJ/mol  (loss of hydrogen fluoride)
- CC(F)CC(C)(C)C: barrier 342 ± 2 kJ/mol; energy change +2 ± 2 kJ/mol
- CCC=C(C)C.CF: barrier 442 ± 2 kJ/mol; energy change +121 ± 2 kJ/mol  (loss of fluoromethane)

* * *

# C=CC(C)(CN)C[SiH3]
- C/C=C(/C)C[SiH3].C=N: barrier 200 ± 2 kJ/mol; energy change +78 ± 2 kJ/mol
- C=CC1(C)CN[SiH2]C1.[H][H]: barrier 217 ± 2 kJ/mol; energy change -2 ± 2 kJ/mol  (loss of hydrogen)
- CC1(CN)CC[SiH2]C1: barrier 246 ± 2 kJ/mol; energy change -100 ± 2 kJ/mol
- C=CC(C)(C)CN[SiH3]: barrier 251 ± 2 kJ/mol; energy change -58 ± 2 kJ/mol
- C[C@@H]1[SiH2]C[C@]1(C)CN: barrier 277 ± 2 kJ/mol; energy change -25 ± 2 kJ/mol
- C[C@@H]1NC[C@]1(C)C[SiH3]: barrier 308 ± 2 kJ/mol; energy change +21 ± 2 kJ/mol
- C[C@@H]1NC[C@@]1(C)C[SiH3]: barrier 313 ± 2 kJ/mol; energy change +19 ± 2 kJ/mol
- CC1(C[SiH3])CCNC1: barrier 416 ± 2 kJ/mol; energy change -51 ± 2 kJ/mol
- C=CC(C)C[SiH3].C=N: barrier 454 ± 2 kJ/mol; energy change +97 ± 2 kJ/mol

* * *

# O=C1C[C@@H]2S[C@H]12
- C=CSC=C=O: barrier 157 ± 2 kJ/mol; energy change +16 ± 2 kJ/mol
- O=C1C=C(S)C1: barrier 213 ± 9 kJ/mol; energy change -12 ± 2 kJ/mol
- C=CC1SC1=O: barrier 226 ± 2 kJ/mol; energy change -3 ± 2 kJ/mol
- O=C1CC=C1S: barrier 236 ± 9 kJ/mol; energy change -7 ± 2 kJ/mol
- O=C1CC=CS1: barrier 241 ± 9 kJ/mol; energy change -123 ± 2 kJ/mol
- O=C1C=CC1S: barrier 255 ± 2 kJ/mol; energy change +11 ± 2 kJ/mol
- O=C1[C@@H]2C[C@H]1S2: barrier 316 ± 9 kJ/mol; energy change +67 ± 2 kJ/mol

* * *

# CC/C=C(/SC)C(=O)CO
- C/C=C/C(SC)=C(\O)CO: barrier 142 ± 3 kJ/mol; energy change +28 ± 3 kJ/mol  ([1,5] hydrogen shift)
- C=O.CCCC(=C=O)SC: barrier 231 ± 3 kJ/mol; energy change +107 ± 3 kJ/mol  (loss of formaldehyde)
- CSC1=C(CO)OC(C)C1: barrier 266 ± 3 kJ/mol; energy change -1 ± 3 kJ/mol
- CS/C(=C(/O)CO)C1CC1: barrier 267 ± 3 kJ/mol; energy change +78 ± 3 kJ/mol
- CCCC1(SC)OCC1=O: barrier 274 ± 3 kJ/mol; energy change +39 ± 3 kJ/mol

* * *

# C=C1SNC1(F)OC
- C=C1S2=NC12OC.F: barrier 155 ± 2 kJ/mol; energy change +25 ± 2 kJ/mol  (loss of hydrogen fluoride)
- C=O.C[C-]1[S+]2NC12F: barrier 237 ± 2 kJ/mol; energy change +84 ± 2 kJ/mol  (loss of formaldehyde)
- C=C=S.COC(=N)F: barrier 269 ± 2 kJ/mol; energy change +2 ± 2 kJ/mol  (retro-[2+2] cycloaddition)
- C=C=C(F)OC.N=S: barrier 271 ± 2 kJ/mol; energy change +248 ± 9 kJ/mol  (retro-[2+2] cycloaddition)
- CO[C@@]1(F)N2S[C@]21C: barrier 360 ± 2 kJ/mol; energy change +82 ± 2 kJ/mol

* * *

# C/C(F)=C1\[C@@H](F)[C@@]1(F)C=O
- CC1(F)OC=C(F)/C1=C/F: barrier 144 ± 3 kJ/mol; energy change -121 ± 3 kJ/mol  ([3,3] sigmatropic shift)
- CC(F)=C=CC(F)(F)C=O: barrier 263 ± 3 kJ/mol; energy change -44 ± 3 kJ/mol
- C=C=C1[C@@H](F)[C@@]1(F)C=O.F: barrier 324 ± 3 kJ/mol; energy change +115 ± 3 kJ/mol  (loss of hydrogen fluoride)